[1,3] hydrogen shift: 10 computed examples (gas phase, no zero-point energy; closed-shell steps only; machine-learned potential, ±2 kJ/mol)

(barrier, reaction energy; kJ/mol)
- N#CC([O-])CC=O → N#CC(O)/C=C\[O-]: 113, -33
- [BH3-]OC(=[NH2+])CCC(=O)O → BOC(N)CCC(=O)O: 102, -55
- C[C@H]1C[C@@]1(N)CN → C[C@H]1[CH-][C@@]1([NH3+])CN: 298, +285
- C=N/C=C(\C)[SiH2]C(N)S → C=N/C=C(\C)[SiH2]C([NH3+])[S-]: 135, +89
- O=C1CCC1CF → OC1=C(CF)CC1: 336, +52
- C/N=C(\C)C(O)C[SiH3] → CN/C(C)=C(/O)C[SiH3]: 288, +32
- C/C=N/C(C)C#CO → C=CNC(C)C#CO: 287, +22
- N=C(O)N1COC1=O → NC(=O)N1COC1=O: 141, -74
- OCC1=N[C@H](S)O[C@@H]1Br → OCC1=[NH+][C@H]([S-])O[C@@H]1Br: 173, +117
- CCNC(C)(N)SN(C)S → CCNC(C)(N)[SH+]N(C)[S-]: 185, +161